Easiest reactions found, calculated (gas phase, no zero-point energy; products apart; ±3 kJ/mol)

{
 "reactant": "C/N=C/N=C=CNC=N",
 "reactions_kj_mol": [
  {
   "product": "CN/C=N\\c1c[nH]cn1",
   "reaction_energy": -222,
   "barrier": 13
  },
  {
   "product": "CN/C=N\\C#CNC=N",
   "reaction_energy": -9,
   "barrier": 165,
   "type": "[1,5] hydrogen shift"
  },
  {
   "product": "C=NC1N=C1CNC=N",
   "reaction_energy": 24,
   "barrier": 297
  },
  {
   "product": "CN1C=NC23[CH-][NH+]2C1N3",
   "reaction_energy": 271,
   "barrier": 322
  }
 ]
}
{
 "reactant": "BCC(C)([SiH3])N(C)C",
 "reactions_kj_mol": [
  {
   "product": "CN1CBCC1(C)[SiH3].[H][H]",
   "reaction_energy": 26,
   "barrier": 99,
   "type": "loss of hydrogen"
  },
  {
   "product": "BCC(C)[SiH2]N(C)C",
   "reaction_energy": -109,
   "barrier": 257
  },
  {
   "product": "C=C([SiH3])C[BH2-][NH+](C)C",
   "reaction_energy": -88,
   "barrier": 274
  }
 ]
}